Calculated relative energies of isomers, kcal/mol (electronic energies, gas phase; best shapes found; machine-learned potential, ±0.6 kcal/mol)

isomer,energy
CC1(Cl)CSNCN1,0.0
CC1(CCl)NCNS1,6.3
C=NSC(C)(N)CCl,14.1
C=NC(C)(CCl)SN,19.5
C/C(CCl)=N\CNS,19.5
C/C(CCl)=N/CNS,21.2
C=C(CCl)SNCN,21.3
C=C(CCl)NCNS,23.0